Ring opening: 6 computed examples (electronic energies, gas phase; closed-shell steps only)

(barrier, reaction energy; kcal/mol)
C=C=CC1=C(Br)C(N)C1=O | C=C=CC(=C=O)/C(Br)=C/N | 22.5 ± 0.7 | -1.6 ± 0.7
NCSCC1(CN)C=CO1 | NCSC/C(=C/C=O)CN | 27.8 ± 0.7 | -21.5 ± 0.7
S=C=NC1=C(Cl)CN1 | C=C(Cl)C(=N)N=C=S | 29.9 ± 0.6 | -20.9 ± 0.6
C=C=CC1=C(Br)C(N)C1=O | C=C=CC(=C=O)/C(Br)=C\N | 34.4 ± 0.7 | 1.0 ± 0.7
C=C=CC1=CCC1 | C=C=CC(=C)C=C | 37.0 ± 0.3 | -6.6 ± 0.3
CC1N(N)C(=S)C1(C)C | CC([N-]N)C(C)(C)C#[S+] | 66.2 ± 2.1 | 61.2 ± 2.1